Calculated reaction path (electronic energies, gas phase; ±3 kJ/mol)

C/N=C1/COP(C)CC1Br → Br.C=NC1=CCP(C)OC1 (loss of hydrogen bromide)

21
reactant, positions in Å
C 1.28 -2.77 -1.12
N 1.72 -1.74 -0.19
C 1.01 -0.71 -0.02
C 1.51 0.34 0.95
O 0.41 0.99 1.57
P -0.27 2.15 0.60
C -1.92 2.16 1.37
C -0.56 1.09 -0.91
C -0.29 -0.40 -0.74
Br -1.75 -1.30 0.22
H 1.24 -2.39 -2.15
H 1.98 -3.60 -1.09
H 0.28 -3.14 -0.86
H 2.14 1.07 0.42
H 2.11 -0.14 1.72
H -2.34 1.16 1.46
H -1.83 2.61 2.35
H -2.58 2.79 0.76
H -1.57 1.25 -1.29
H 0.13 1.45 -1.68
H -0.30 -0.89 -1.70

21
transition state, 186 kJ/mol above the reactant
C 1.01 -2.77 -0.93
N 1.58 -1.85 -0.13
C 1.18 -0.57 -0.19
C 1.68 0.34 0.90
O 0.58 1.01 1.51
P -0.08 2.19 0.56
C -1.71 2.21 1.38
C -0.53 1.16 -0.94
C 0.18 -0.14 -1.04
Br -1.84 -2.03 -0.29
H 0.77 -2.53 -1.97
H 1.37 -3.78 -0.78
H -0.20 -2.70 -0.51
H 2.40 1.07 0.51
H 2.17 -0.26 1.67
H -2.11 1.20 1.46
H -1.61 2.65 2.37
H -2.39 2.83 0.79
H -1.61 0.94 -0.95
H -0.33 1.74 -1.84
H -0.08 -0.74 -1.90

21
product, 51 kJ/mol relative to the reactant
C 2.47 -2.09 -1.49
N 1.76 -2.03 -0.44
C 0.97 -0.88 -0.24
C 1.18 -0.25 1.11
O 0.14 0.64 1.46
P -0.12 1.83 0.33
C -1.66 2.47 1.06
C -0.82 0.74 -0.98
C 0.08 -0.46 -1.15
Br -2.57 -1.99 1.25
H 2.51 -1.27 -2.21
H 3.06 -2.98 -1.68
H -1.34 -1.48 0.76
H 2.15 0.26 1.13
H 1.20 -1.04 1.86
H -2.33 1.66 1.33
H -1.43 3.06 1.95
H -2.14 3.13 0.33
H -1.84 0.44 -0.74
H -0.85 1.30 -1.92
H -0.04 -1.05 -2.05

Bond lengths, start to saddle to product (Å; atoms in order): C1-H13 1.09, 1.28, 4.47; C9-Br10 1.97, 2.87, 3.89; Br10-H13 2.94, 1.78, 1.42